Calculated reactions, lowest barriers found (electronic energies, gas phase; products apart; from a machine-learned potential)

# CSC1C=C(C#N)C1
* C=C(C#N)/C=C/SC, Ea = 28 ± 1 kcal/mol; ΔE -12 ± 1 kcal/mol  (ring opening)
* C=S.N#CC1C=CC1, Ea = 47 ± 1 kcal/mol; ΔE 29 ± 1 kcal/mol
* CSC1(C#N)C=CC1, Ea = 62 ± 2 kcal/mol; ΔE 3 ± 1 kcal/mol  ([1,3] shift of a group)
* CS.N#CC1=CC=C1, Ea = 75 ± 2 kcal/mol; ΔE 58 ± 1 kcal/mol  (loss of methanethiol)
* CSC1=CC(=C=N)C1, Ea = 95 ± 1 kcal/mol; ΔE 24 ± 1 kcal/mol  ([1,5] hydrogen shift)

* * *

# O=[N+]([O-])C1C=C(F)C1
* C=C(F)/C=C\[N+](=O)[O-], Ea = 39 ± 1 kcal/mol; ΔE -1 ± 1 kcal/mol  (ring opening)
* O=NOC1(F)C=CC1, Ea = 40 ± 1 kcal/mol; ΔE -2 ± 1 kcal/mol  ([2,3] sigmatropic shift)
* O=NOC1C=C(F)C1, Ea = 60 ± 1 kcal/mol; ΔE 1 ± 1 kcal/mol  ([1,2] shift of a group)
* FC1=CC=C1.O=NO, Ea = 69 ± 1 kcal/mol; ΔE 57 ± 1 kcal/mol
* [O-][N+]1=CCC(F)=CO1, Ea = 82 ± 1 kcal/mol; ΔE 4 ± 1 kcal/mol  ([1,3] shift of a group)

* * *

# CS(=O)(=O)C1=CC(CCO)C1
* C=C(/C=C/CCO)S(C)(=O)=O, Ea = 35 ± 1 kcal/mol; ΔE -11 ± 1 kcal/mol  (ring opening)
* C=S(=O)(O)C1=CC(CCO)C1, Ea = 65 ± 1 kcal/mol; ΔE 47 ± 1 kcal/mol  ([1,3] hydrogen shift)
* CS(=O)(=O)[C@@]12C[C@@H](CCO1)C2, Ea = 68 ± 1 kcal/mol; ΔE -14 ± 1 kcal/mol

* * *

# [SiH3]C1=CCC1
* C=CC(=C)[SiH3], Ea = 36 ± 1 kcal/mol; ΔE -9 ± 1 kcal/mol  (ring opening)
* [SiH3]C1C=CC1, Ea = 79 ± 1 kcal/mol; ΔE 2 ± 1 kcal/mol

* * *

# CP(C)C1=CC(S(C)(=O)=O)C1
* C=C(/C=C/S(C)(=O)=O)P(C)C, Ea = 36 ± 1 kcal/mol; ΔE -6 ± 1 kcal/mol  (ring opening)
* C=C(/C=C\S(C)(=O)=O)P(C)C, Ea = 38 ± 1 kcal/mol; ΔE 0 ± 1 kcal/mol  (ring opening)
* C=S(=O)(O)C1C=C(P(C)C)C1, Ea = 63 ± 1 kcal/mol; ΔE 46 ± 1 kcal/mol  ([1,3] hydrogen shift)
* CP(C)C1=CC(=S(C)(=O)O)C1, Ea = 67 ± 1 kcal/mol; ΔE 50 ± 1 kcal/mol  ([1,3] hydrogen shift)
* CP(C)[C@@]12C[C@]1(S(C)(=O)=O)C2, Ea = 81 ± 1 kcal/mol; ΔE 14 ± 1 kcal/mol
* CP(C)C1=COS(C)(=O)=CC1, Ea = 88 ± 1 kcal/mol; ΔE 34 ± 1 kcal/mol  ([1,3] shift of a group)

* * *

# [SiH3]C1C=C(S)C1
* C=C(S)/C=C\[SiH3], Ea = 31 ± 1 kcal/mol; ΔE -7 ± 1 kcal/mol  (ring opening)
* [SiH3]C1CC(=S)C1, Ea = 50 ± 1 kcal/mol; ΔE -5 ± 1 kcal/mol
* S[C@H]1C[C@@H]2[SiH2][C@H]12, Ea = 56 ± 1 kcal/mol; ΔE 10 ± 1 kcal/mol
* S=C1C=CC1.[SiH4], Ea = 69 ± 1 kcal/mol; ΔE 25 ± 1 kcal/mol

* * *

# C#CC1C=C(c2ccc(F)cc2)C1
* C#C/C=C/C(=C)c1ccc(F)cc1, Ea = 31 ± 1 kcal/mol; ΔE -9 ± 1 kcal/mol  (ring opening)

* * *

# BrC1=CCC1
* C=CC(=C)Br, Ea = 36 ± 1 kcal/mol; ΔE -9 ± 1 kcal/mol  (ring opening)
* BrCC1=CC1, Ea = 80 ± 1 kcal/mol; ΔE 25 ± 1 kcal/mol
* BrC=C1CC1, Ea = 81 ± 1 kcal/mol; ΔE 11 ± 1 kcal/mol
* BrC1[C@H]2C[C@H]12, Ea = 82 ± 1 kcal/mol; ΔE 16 ± 1 kcal/mol
* Br[C@H]1[C@@H]2C[C@H]12, Ea = 82 ± 1 kcal/mol; ΔE 16 ± 1 kcal/mol
* BrC1=CC=C1.[H][H], Ea = 98 ± 1 kcal/mol; ΔE 73 ± 1 kcal/mol  (loss of hydrogen)